Computed activation energies (gas phase, electronic energies; relative to separate molecules; ±3 kJ/mol)

product, barrier (kJ/mol)

CCC#CNO.CN(O)C(=O)Br
CCC(=C=NO)C(O)(Br)N(C)O	109
Cl.O=C(F)CCO
OCCC(O)(F)Cl	152